Computed reactions, easiest found (gas phase, electronic energies; from a machine-learned potential, ±0.6 kcal/mol)

reaction, barrier, reaction energy (kcal/mol)
CCC1(C)N(N)P1C >> CC/C(C)=[N+](/N)[P-]C  24.4  12.9
CCC1(C)N(N)P1C >> CC/C(C)=[N+](\N)[P-]C  24.9  11.7
CCC1(C)N(N)P1C >> C=PC(C)(CC)NN  51.3  8.4